Calculated relative energies of isomers, kcal/mol (gas phase, electronic energies; best shapes found)

C=C(CO)C(C)(C)C(=O)Cl  0.0
CC1(C(C)(C)C(=O)Cl)CO1  5.3 ± 0.7
CC(=O)COC(Cl)=C(C)C  11.1 ± 0.7
CC(C)(C=O)[C@]1(C)O[C@@H]1Cl  17.2 ± 0.7

CNC=S  0.0
C/N=C/S  11.7 ± 0.3
SC1CN1  27.3 ± 0.3
[CH2-]/[NH+]=C/S  44.6 ± 0.3

CC/C(N)=C/C=C1\CS1  0.0
CC/C(N)=C/C#CCS  5.0 ± 0.6
CCC(=N)C=C=CCS  7.5 ± 0.6
C/C=C(/N)C=C=CCS  9.7 ± 0.6

O=C=C1CC1=C=C=C=S  0.0
O=C=C(C=C=S)C1=C=C1  10.2 ± 0.8
O=C1C(=C=C=S)C2=C1C2  42.4 ± 0.8

CC(=O)C(=O)CC#CC=O  0.0
CC1=C(CC#CC=O)OO1  87.5 ± 0.4
C[C@]12OC=C=C3C[C@@]31OO2  129.2 ± 0.4

BC(CCO)N(C)C  0.0
BC(CO)CN(C)C  1.2 ± 0.6
[BH3-]C(C=[N+](C)C)CO  3.8 ± 0.6